Lowest calculated barriers found (electronic energies, gas phase; products apart; closed-shell steps only; from a machine-learned potential)

{
  "reactant": "NCC(CS)CON",
  "reactions_kcal_mol": [
    {
      "product": "C=C(CS)CON.N",
      "reaction_energy": 15,
      "barrier": 66,
      "error": 1,
      "type": "loss of ammonia"
    },
    {
      "product": "C=C(CN)CON.S",
      "reaction_energy": 21,
      "barrier": 75,
      "error": 1,
      "type": "loss of hydrogen sulfide"
    },
    {
      "product": "N.NCC(C=O)CS",
      "reaction_energy": -33,
      "barrier": 78,
      "error": 1,
      "type": "loss of ammonia"
    }
  ]
}

{
  "reactant": "N/N=C1\\CC(Cl)S1",
  "reactions_kcal_mol": [
    {
      "product": "[NH3+][N-]C1=CC(Cl)S1",
      "reaction_energy": 38,
      "barrier": 48,
      "error": 1,
      "type": "[1,4] hydrogen shift"
    },
    {
      "product": "Cl.N/N=C1\\C=CS1",
      "reaction_energy": 23,
      "barrier": 50,
      "error": 1,
      "type": "loss of hydrogen chloride"
    },
    {
      "product": "C=CCl.NN=C=S",
      "reaction_energy": 20,
      "barrier": 52,
      "error": 2,
      "type": "retro-[2+2] cycloaddition"
    }
  ]
}